Computed reactions and their energies (gas phase, electronic energies; reactants and products apart; closed-shell steps only)

O=C(/C=C/C(O)c1ccncc1)CO

| product | reaction energy (eV) | kind |
|---|---|---|
| O[C@H](/C=C/[C@@]1(O)CO1)c1ccncc1 | 0.95 ± 0.04 |  |

C=C(C)C(O)/C=C/C(=O)O

| product | reaction energy (eV) | kind |
|---|---|---|
| C=C(C)[C@]1(O)C[C@H]1C(=O)O | 0.09 ± 0.02 |  |
| CC(C)(C=O)/C=C/C(=O)O | -0.44 ± 0.02 |  |
| C=CC(O)C(=C)C.O=C=O | -0.09 ± 0.02 | loss of carbon dioxide |
| C=C(C)C=C=CC(=O)O.O | 0.86 ± 0.02 | loss of water |
| C=C(C)C=O.C=CC(=O)O | 0.50 ± 0.02 |  |

O=C(/C=C/[C@H](O)[C@H]1CO1)[C@@H]1CO1

| product | reaction energy (eV) | kind |
|---|---|---|
| O=CC[C@H](/C=C\O)C(=O)[C@@H]1CO1 | -0.93 ± 0.02 |  |
| O=CC[C@@H](O)/C=C/C(=O)[C@@H]1CO1 | -1.01 ± 0.02 |  |
| O.O=C(/C=C/C=C1/CO1)C1CO1 | 0.68 ± 0.02 | loss of water |
| C1CO1.O=C/C=C/C(=O)C1CO1 | 0.80 ± 0.02 |  |

C=C(C)C(CC)P(C)CC

| product | reaction energy (eV) | kind |
|---|---|---|
| C=C.CCP(C)C=C(C)C | 0.97 ± 0.03 | loss of ethylene |
| CCP(C)C1CCC1(C)C | 0.11 ± 0.03 |  |

CCC1(F)CN=C(C(=S)Cl)S1

| product | reaction energy (eV) | kind |
|---|---|---|
| CCC1(F)CN2SC(Cl)=C2S1 | 1.29 ± 0.03 | ring closure (ring of 4) |
| CCc1cnc(C(=S)Cl)s1.F | -0.34 ± 0.03 | loss of hydrogen fluoride |
| CCC1(F)C=[NH+]/C(=C(\[S-])Cl)S1 | 0.44 ± 0.03 | [1,2] hydrogen shift |
| CCC1(F)C=N/C(=C(\S)Cl)S1 | 0.07 ± 0.03 | [1,5] hydrogen shift |
| CCC(F)/C=N\C(=S)C(=S)Cl | 0.93 ± 0.03 |  |
| CC/C(F)=C/NC(=S)C(=S)Cl | 0.33 ± 0.03 |  |

C=C1C(=S)NCC1C

| product | reaction energy (eV) | kind |
|---|---|---|
| C=C1C(S)=NCC1C | 0.44 ± 0.02 | [1,3] hydrogen shift |
| CC1=C([S-])[NH+]=CC1C | 1.08 ± 0.02 | [1,4] hydrogen shift |
| C=C1C(=S)[NH2+]C[C-]1C | 3.00 ± 0.09 | hydrogen shift |
| C=C(C=S)C(C)C=N | 1.20 ± 0.02 |  |
| C=NC(=S)C(=C)CC | 1.21 ± 0.02 |  |

O=C(F)/N=C/F.S=c1ocno1

| product | reaction energy (eV) | kind |
|---|---|---|
| FC1=N[C@H](F)S[C@]2(OC=NO2)O1 | 0.02 ± 0.04 | [4+2] cycloaddition |

O[C@]1(Br)S[C@]1(F)CBr

| product | reaction energy (eV) | kind |
|---|---|---|
| O=C(Br)C(F)(S)CBr | -0.64 ± 0.02 |  |